Computed reactions and their energies (gas phase, no zero-point energy; reactants and products apart; closed-shell steps only; from a machine-learned potential, ±0.8 kcal/mol)

CS[CH:1]=[C:2]1CC1.O=N[C:3]#C[OH:4] → CS[CH:1]([CH:2]1CC1)[C:3](=C=[O:4])N=O (addition): broken O4-H5; formed C1-C3, C2-H5; energy change -78.2 kcal/mol

CS[CH:1]=[C:2]1CC1.O=NC#[C:3]O → CS[C@H:1]1[C:2]2(CC2)[C@:3]1(O)C#[N+][O-] ([2+1] cycloaddition): formed C1-C3, C2-C3; energy change -58.3 kcal/mol

CS[CH:1]=[C:2]1CC1.O=N[C:3]#C[OH:4] → CS[CH2:1][C:2]1([C:3](=C=[O:4])N=O)CC1 (addition): broken O4-H5; formed C1-H5, C2-C3; energy change -80.0 kcal/mol

CS[CH:1]=[C:2]1CC1.O[C:4]#CN=[O:3] → CS[CH:1]1[C:2]2(CC2)[O:3]N=C=[C:4]1O ([4+2] cycloaddition): formed C1-C4, C2-O3; energy change -48.2 kcal/mol

CSC=C1C[CH2:1]1.O[C:3]#CN=[O:2] → CS/C=C1/C[CH:1]1[C:3](O)=C=N[OH:2] (addition): broken C1-H4; formed C1-C3, H4-O2; energy change -53.4 kcal/mol

CC[Si](CC)(SC)[CH:1]([CH3:2])[OH:3] → CC[Si](CC)(SC)[CH:1]=[CH2:2].[OH2:3] (loss of water): broken C1-O3, C2-H4; formed O3-H4; energy change +9.1 kcal/mol

CC[Si:1](CC)(C(C)O)[S:2][CH3:3] → CC[SiH:1](CC)C(C)O.[S:2]=[CH2:3] (fragmentation): broken Si1-S2, C3-H4; formed Si1-H4; energy change +53.1 kcal/mol

CC[Si:2](SC)([CH2:1]C)[CH:3](C)O → CC/[Si:2](SC)=[CH:1]/C.C[CH2:3]O (loss of ethanol): broken C1-H4, Si2-C3; formed C3-H4; energy change +49.5 kcal/mol

Fc1ccc(C[C:1]#[N:2])cc1.[SH2:3] → Fc1ccc(C[C:1](=[NH:2])[SH:3])cc1 (addition): broken S3-H4; formed C1-S3, N2-H4; energy change -7.2 kcal/mol

N#CC[c:1]1cc[c:2](F)cc1.[SH2:3] → N#CC[C@@H:1]1C=C[C@@:2](F)([SH:3])C=C1 (addition): broken S3-H4; formed C1-H4, C2-S3; energy change +14.3 kcal/mol

Fc1ccc(CC#[N:1])cc1.[SH2:2] → Fc1ccc(C[C][NH:1][SH:2])cc1 (addition): broken S2-H3; formed N1-S2, N1-H3; energy change +46.1 kcal/mol

N#CCc1ccc(F)[cH:2][cH:1]1.[SH2:3] → N#CCC1=CC=C(F)[CH2:2][CH:1]1[SH:3] (addition): broken S3-H4; formed C1-S3, C2-H4; energy change +11.1 kcal/mol

CC[OH:3].FC(F)C[C:1]#[N:2] → CC[O:3][C:1](CC(F)F)=[NH:2] (addition): broken O3-H4; formed C1-O3, N2-H4; energy change -15.1 kcal/mol

CC[OH:3].N#CC[CH:1](F)[F:2] → CC[O:3][CH:1](F)CC#N.[FH:2] (exchange): broken C1-F2, O3-H4; formed C1-O3, F2-H4; energy change -7.3 kcal/mol

CC[OH:2].FC(F)CC#[N:1] → CC[O:2][NH:1][C]CC(F)F (addition): broken O2-H3; formed N1-O2, N1-H3; energy change +64.2 kcal/mol

C[CH2:3]O.FC(F)C[C:1]#[N:2] → C[CH:3](O)[C:1](CC(F)F)=[NH:2] (addition): broken C3-H4; formed C1-C3, N2-H4; energy change -12.1 kcal/mol

CC1=C[CH2:1][C@@H](C)N(S)[C@:2]1(C)[NH2:3] → CC1=[C:2](C)N(S)C(C)[CH:1]=C1.[NH3:3] (loss of ammonia): broken C1-H4, C2-N3; formed N3-H4; energy change +11.8 kcal/mol

CC1=CC[C@H](C)[N:1](S)[C@@:2]1(C)[NH2:3] → C/C(=C/CC(C)[NH:1]S)[C:2](C)=[NH:3] (rearrangement): broken N1-C2, N3-H4; formed N1-H4; energy change +13.3 kcal/mol

C[C@]1(N)N(S)[C@H:3]([CH3:4])[CH2:2]C=[C:1]1C → C[C@](N)(N(S)[CH:3]=[CH2:4])[C@H:1](C)C=[CH2:2] (rearrangement): broken C2-C3, C4-H5; formed C1-H5; energy change +24.0 kcal/mol

C[CH2:1][NH:2][O:3]C(F)=[O:4] → C[CH:1]=[NH:2].FC(=[O:3])[OH:4] (fragmentation): broken C1-H5, N2-O3; formed O4-H5; energy change -25.0 kcal/mol

C[CH2:1][NH:2][O:3][C:4](=O)[F:5] → C[CH:1]=[NH:2].O=[C:4]=[O:3].[FH:5] (fragmentation): broken C1-H6, N2-O3, N2-H7, C4-F5; formed N2-H6, F5-H7; energy change -35.5 kcal/mol

O=[C:2](ONC[CH3:1])[F:3] → O=[C:2]1ONC[CH2:1]1.[FH:3] (loss of hydrogen fluoride): broken C1-H4, C2-F3; formed C1-C2, F3-H4; energy change +3.8 kcal/mol

O=C(F)O[NH:3][CH2:2][CH3:1] → O=C(F)O[N:3]=[CH2:2].[CH4:1] (loss of methane): broken C1-C2, N3-H4; formed C1-H4; energy change +14.3 kcal/mol